Calculated reactions, lowest barriers found (electronic energies, gas phase; products in contact; from a machine-learned potential, ±4 kJ/mol)

Reactions of CC(C)(C)C(C#[O+])c1cccs1
  CC(C)(C)C(=O)/C=C1\C=CC=[S+]1   Ea = 117 kJ/mol, energy change 18 kJ/mol  ([1,2] shift of a group)
  CC(C)(C)C(=O)/C=C1/C=CC=[S+]1   Ea = 117 kJ/mol, energy change 6 kJ/mol  ([1,2] shift of a group)
  C.CC(C)=C(C#[O+])c1cccs1   Ea = 272 kJ/mol, energy change 26 kJ/mol  (loss of methane)